Lowest calculated barriers found (electronic energies, gas phase; products apart; closed-shell steps only; machine-learned potential)

reaction, reaction energy, barrier (eV)
N[C@@H]1CCOC[C@H]1CCO >> C=C[C@@H]1COCC[C@H]1N.O  0.52 ± 0.03  3.10 ± 0.03
N[C@@H]1CCOC[C@H]1CCO >> C=C[C@@H](N)[C@@H](CO)CCO  0.49 ± 0.03  3.62 ± 0.03
N[C@@H]1CCOC[C@H]1CCO >> C[C@@H](CCO)[C@H](N)CC=O  0.12 ± 0.03  4.04 ± 0.09
N[C@@H]1CCOC[C@H]1CCO >> CC[C@@H](N)[C@@H](C=O)CCO  0.05 ± 0.03  4.10 ± 0.09
N[C@@H]1CCOC[C@H]1CCO >> CCOCC(C=N)CCO  0.63 ± 0.03  4.60 ± 0.03
N[C@@H]1CCOC[C@H]1CCO >> N=CCCOCCCCO  0.73 ± 0.03  4.69 ± 0.03
CC(C#CC=O)CS >> C=S.CC=C=CC=O  0.97 ± 0.02  1.88 ± 0.02
CC(C#CC=O)CS >> CC1CS/C1=C\C=O  -1.06 ± 0.02  2.61 ± 0.09
CC(C#CC=O)CS >> CC1=C/C(=C/O)SC1  -1.43 ± 0.02  3.10 ± 0.02
CC(C#CC=O)CS >> C[C@@H]1C(=C=CO)[C@H]1S  1.06 ± 0.02  3.18 ± 0.02
CC(C#CC=O)CS >> OC=C=C1CC1CS  1.09 ± 0.02  3.37 ± 0.02
CC1=C(CO)N=CCN1 >> CC1=NCCN=C1CO  -0.24 ± 0.03  2.01 ± 0.03
CC1=C(CO)N=CCN1 >> C=C/N=C(/CO)C(C)=N  0.51 ± 0.03  2.29 ± 0.03
CC1=C(CO)N=CCN1 >> C=C1N=CCNC1=C.O  0.61 ± 0.03  2.45 ± 0.03
CC1=C(CO)N=CCN1 >> C[C@@H]1C(CO)=N[C@H]2CN21  0.52 ± 0.03  2.75 ± 0.03
CC1=C(CO)N=CCN1 >> C=O.CC1=CN=CCN1  0.91 ± 0.03  2.93 ± 0.03
CC1=C(CO)N=CCN1 >> C=C1NCCN=C1CO  -0.08 ± 0.03  2.95 ± 0.03